Partners for C=C/C=C/CO: lowest computed barriers found (gas phase, electronic energies; relative to separate molecules; machine-learned potential)

| partner | products | barrier (eV) | reaction energy (eV) |
|---|---|---|---|
| imidazole | OC[C@@H]1C=CC[C@@H]2N=CN[C@@H]21 | 1.47 ± 0.03 | -0.90 ± 0.03 |
| boron trifluoride | OCC(/C=C\CF)B(F)F | 1.70 ± 0.04 | 1.09 ± 0.03 |
| hydroxyborane | OBCC/C=C/CO | 0.79 ± 0.02 | -1.31 ± 0.02 |
| methanol | CC(/C=C/CO)CO | 2.36 ± 0.09 | -1.05 ± 0.01 |
| pyridine | OC[C@@H]1C=CC[C@H]2C=NC=C[C@H]21 | 1.58 ± 0.04 | -0.45 ± 0.04 |
| 1,3-butadiene | C=C[C@@H]1CC=C[C@H](CO)C1 | 0.97 ± 0.02 | -1.70 ± 0.02 |